Computed reactions and their energies (gas phase, no zero-point energy; relative to separate molecules; products apart, ions in contact; closed-shell steps only)

Start: COC(=O)/C=C/P(C)C.NO
- CO/C(O)=C/C(ON)P(C)C: ΔE = 7.4 ± 0.8 kcal/mol  (addition)
- COC(=O)CC(NO)P(C)C: ΔE = -18.7 ± 0.8 kcal/mol  (addition)
- CO/C([O-])=C/CP(C)C.[NH2+]=O: ΔE = 34.9 ± 2.1 kcal/mol  (hydrogen transfer between molecules)
- COC(=O)C(CP(C)C)ON: ΔE = -15.0 ± 0.8 kcal/mol  (addition)

* * *

Start: C=CO.COC(=O)/C=C/[Si](C)(C)C
- COC(=O)CC(CC=O)[Si](C)(C)C: ΔE = -30.5 ± 0.9 kcal/mol  (addition)
- COC(=O)C(CC=O)C[Si](C)(C)C: ΔE = -30.6 ± 0.9 kcal/mol  (addition)
- COC1=C[C@H]([Si](C)(C)C)C[C@@H](O)O1: ΔE = -14.2 ± 0.9 kcal/mol  ([4+2] cycloaddition)
- C=C(O)O/C(=C\C[Si](C)(C)C)OC: ΔE = 8.2 ± 0.9 kcal/mol  (addition)

* * *

Start: COC(=O)/C=C/SC.[SiH4]
- COC(/C=C/SC)O[SiH3]: ΔE = -21.0 ± 0.6 kcal/mol  (addition)
- CO/C(O)=C/C([SiH3])SC: ΔE = -3.0 ± 0.6 kcal/mol  (addition)
- COC(=O)C([SiH3])CSC: ΔE = -26.4 ± 0.6 kcal/mol  (addition)
- CO.CS/C=C/C(=O)[SiH3]: ΔE = 14.7 ± 0.6 kcal/mol

* * *

Start: CC#CN1COC1
- C=NC#CC.C=O: ΔE = 2.0 ± 0.5 kcal/mol  (retro-[2+2] cycloaddition)

* * *

Start: CC/C(N)=C(\C)C(N)N
- CCC(=N)C(C)=C(N)N.[H][H]: ΔE = 17.0 ± 0.6 kcal/mol  (loss of hydrogen)
- CC/C(N)=C(\C)C=N.N: ΔE = 4.3 ± 0.6 kcal/mol  (loss of ammonia)
- C/C=C(\[NH3+])[C-](C)C(N)N: ΔE = 55.0 ± 0.6 kcal/mol  ([1,3] hydrogen shift)
- C.C=C(N)C(=C)C(N)N: ΔE = 20.5 ± 0.6 kcal/mol  (loss of methane)
- CC.CC(=C=N)C(N)N: ΔE = 29.3 ± 0.6 kcal/mol  (loss of ethane)

* * *

Start: C=P.COC(=O)/C=C/B(O)O
- COC1=CC(B(O)O)PCO1: ΔE = -9.6 ± 0.8 kcal/mol  ([4+2] cycloaddition)
- COC1=CC(B(O)O)CPO1: ΔE = -25.5 ± 0.8 kcal/mol  ([4+2] cycloaddition)
- C=PC(CC(=O)OC)B(O)O: ΔE = -26.1 ± 0.8 kcal/mol  (addition)
- COPCC(=O)/C=C/B(O)O: ΔE = -23.3 ± 0.8 kcal/mol